Calculated reactions, lowest barriers found (electronic energies, gas phase; relative to the pair in contact; products in contact; ±3 kJ/mol)

{
  "reactant": "CC(=O)CN=C=O.C[S-]",
  "reactions_kj_mol": [
    {
      "product": "C/C([O-])=C/N=C=O.CS",
      "barrier": 47,
      "reaction_energy": 20,
      "type": "hydrogen transfer between molecules"
    }
  ]
}

* * *

{
  "reactant": "CC(=O)CCN=C=O.[Br-]",
  "reactions_kj_mol": [
    {
      "product": "CC(=O)CCBr.N#C[O-]",
      "barrier": 152,
      "reaction_energy": 78,
      "type": "substitution at carbon"
    }
  ]
}

* * *

{
  "reactant": "C=[O+]C.Cc1ccc(CN=C=O)cc1",
  "reactions_kj_mol": [
    {
      "product": "C=O.Cc1ccc(CN(C)C#[O+])cc1",
      "barrier": 221,
      "reaction_energy": -38,
      "type": "substitution at carbon"
    }
  ]
}